ClCC1CO1 with 5 partners: lowest calculated barriers found (gas phase, no zero-point energy; relative to separate molecules)

barrier and reaction energy in kcal/mol
ozone → OOO[C@H](Cl)[C@H]1CO1   27 ± 2   -45 ± 1
hydrogen chloride → OCC(Cl)CCl   32 ± 1   -31 ± 1
hydrogen fluoride → OCC(F)CCl   41 ± 1   -25 ± 1
ethanol → CCOCC(O)CCl   45 ± 1   -31 ± 1
hydrogen sulfide → OC(CS)CCl   48 ± 1   -35 ± 1